Calculated reactions, lowest barriers found (gas phase, no zero-point energy; relative to the pair in contact; products in contact; machine-learned potential, ±1.1 kcal/mol)

# Cc1ccccn1.[OH-]
* Cc1c[c-]ccn1.O, barrier 4 kcal/mol, ΔE 2 kcal/mol  (hydrogen transfer between molecules)
* CC1=C=CC=C[N-]1.O, barrier 5 kcal/mol, ΔE 4 kcal/mol  (hydrogen transfer between molecules)
# CS(=O)(=O)c1ccccn1.[N-]=[N+]=[N-]
* CS(=O)(=O)C1=C[C@@H]2[N-]N=N[C@@H]2C=N1, barrier 31 kcal/mol, ΔE 25 kcal/mol  ([3+2] cycloaddition)
* CN=[N+]=[N-].O=S([O-])c1ccccn1, barrier 37 kcal/mol, ΔE 9 kcal/mol  (substitution at carbon)
* CS(=O)(=O)C1=CC=CC2[N-]N=NN12, barrier 39 kcal/mol, ΔE 35 kcal/mol  ([3+2] cycloaddition)
# N#Cc1ccc(-c2ccccn2)cc1.[OH-]
* N#Cc1ccc(C2=CC=C=C[N-]2)cc1.O, barrier 2 kcal/mol, ΔE -1 kcal/mol  (hydrogen transfer between molecules)
# Clc1ccc(-c2ccccn2)cc1.[CH2-]C#N
* N#CCC1C=NC(c2ccc(Cl)cc2)=C[CH-]1, barrier 12 kcal/mol, ΔE -6 kcal/mol  (addition)
* N#CCC1(c2ccc(Cl)cc2)C=CC=C[N-]1, barrier 12 kcal/mol, ΔE -2 kcal/mol  (addition)
* CC#N.Clc1ccc(C2=C=CC=C[N-]2)cc1, barrier 15 kcal/mol, ΔE 11 kcal/mol  (hydrogen transfer between molecules)
* N#CCC1(c2ccccn2)C=C[C-](Cl)C=C1, barrier 16 kcal/mol, ΔE 7 kcal/mol  (addition)
* CC#N.Clc1ccc(C2=CC=C=C[N-]2)cc1, barrier 19 kcal/mol, ΔE 14 kcal/mol  (hydrogen transfer between molecules)